Calculated reaction path (gas phase, electronic energies; machine-learned potential, ±0.7 kcal/mol)

O=C1CC(OC(F)(F)F)C(=O)N1 → O=C1N=C(O)CC1OC(F)(F)F ([1,3] hydrogen shift)

Start (Å)
O 3.104 -0.098 -1.100
C 1.983 0.174 -0.768
N 1.429 1.447 -0.800
C 0.118 1.523 -0.373
O -0.532 2.520 -0.237
C -0.347 0.080 -0.146
C 0.919 -0.765 -0.232
O -0.992 0.032 1.121
C -1.946 -0.908 1.227
F -2.383 -0.915 2.468
F -1.483 -2.131 0.929
F -2.975 -0.682 0.410
H 1.959 2.258 -1.076
H -1.061 -0.158 -0.935
H 1.223 -1.101 0.758
H 0.830 -1.636 -0.874

Saddle point (Å), 54 kcal/mol above the start
O 2.642 0.755 -1.791
C 1.562 0.556 -1.168
N 0.708 1.527 -1.446
C -0.502 1.351 -0.773
O -1.445 2.082 -0.729
C -0.411 -0.041 -0.090
C 1.060 -0.472 -0.215
O -0.852 0.097 1.252
C -1.423 -1.000 1.778
F -1.707 -0.755 3.038
F -0.607 -2.063 1.721
F -2.541 -1.346 1.143
H 1.834 1.788 -2.118
H -1.077 -0.712 -0.634
H 1.205 -1.483 -0.585
H 1.575 -0.374 0.739

Product (Å), +15 kcal/mol from the start
O 2.599 0.669 -1.718
C 1.385 0.722 -1.202
N 0.547 1.656 -1.468
C -0.628 1.372 -0.734
O -1.583 2.084 -0.641
C -0.501 -0.022 -0.077
C 0.973 -0.361 -0.255
O -0.913 0.083 1.279
C -1.398 -1.050 1.811
F -1.633 -0.841 3.088
F -0.533 -2.071 1.697
F -2.528 -1.446 1.226
H 2.703 1.438 -2.295
H -1.153 -0.710 -0.615
H 1.169 -1.349 -0.661
H 1.514 -0.263 0.685

Changing bonds at start, saddle and product (Å; atoms numbered as listed): N3–H13 1.01, 1.34, 2.32; O1–H13 2.62, 1.35, 0.97


CS/C=C(/C)C(C)=C=O → CC1=CSC(=O)C1(C)C

Start (Å)
C -0.715 -0.338 -2.884
S -0.280 -1.666 -1.730
C -1.082 -1.126 -0.274
C -0.440 -0.355 0.629
C -1.151 0.051 1.889
C 0.922 0.136 0.470
C 1.589 0.974 1.548
C 1.700 -0.095 -0.590
O 2.554 -0.111 -1.381
H -0.139 -0.507 -3.790
H -0.449 0.627 -2.463
H -1.776 -0.370 -3.115
H -2.095 -1.456 -0.088
H -2.152 -0.370 1.911
H -0.611 -0.294 2.771
H -1.230 1.136 1.962
H 2.597 1.254 1.250
H 1.662 0.420 2.484
H 1.032 1.890 1.736

Saddle point (Å), 29 kcal/mol above the start
C 0.205 0.686 -2.350
S -0.606 -1.569 -1.650
C -1.527 -1.133 -0.330
C -0.805 -0.410 0.633
C -1.441 0.150 1.866
C 0.532 -0.240 0.331
C 1.540 0.450 1.190
C 0.975 -0.935 -0.860
O 2.078 -1.225 -1.252
H 0.479 0.270 -3.309
H -0.791 1.103 -2.280
H 0.989 1.257 -1.872
H -2.601 -1.237 -0.347
H -2.504 -0.075 1.896
H -1.317 1.232 1.911
H -0.980 -0.265 2.763
H 2.535 0.323 0.768
H 1.325 1.517 1.263
H 1.542 0.048 2.205

Product (Å), -34 kcal/mol from the start
C 0.690 1.286 -0.868
S -0.343 -2.304 -1.549
C -1.458 -1.424 -0.516
C -0.963 -0.347 0.101
C -1.755 0.544 1.001
C 0.486 -0.071 -0.190
C 1.350 -0.174 1.070
C 0.967 -1.155 -1.164
O 2.078 -1.232 -1.614
H 0.060 1.378 -1.752
H 0.443 2.093 -0.179
H 1.731 1.389 -1.170
H -2.472 -1.784 -0.432
H -2.768 0.164 1.123
H -1.818 1.554 0.594
H -1.297 0.618 1.988
H 2.400 -0.060 0.803
H 1.081 0.611 1.775
H 1.217 -1.140 1.557

Bond lengths, start to saddle to product (Å; atoms in order): C1–S2 1.81, 2.50, 3.80; C1–C6 3.76, 2.85, 1.53; S2–C8 2.77, 1.88, 1.78


O=C1O[C@@H](O)CO[C@@H](Cl)S1 → O=CCOC(Cl)SC(=O)O

Start (Å)
O -1.263 2.878 0.149
C -0.795 1.785 0.250
O -0.517 1.028 -0.829
C -0.707 -0.401 -0.783
O -1.020 -0.794 -2.070
C 0.566 -1.129 -0.418
O 0.805 -1.157 0.979
C 1.001 0.042 1.617
Cl 2.360 0.979 0.911
S -0.457 1.109 1.868
H -1.504 -0.613 -0.066
H -1.762 -0.266 -2.377
H 0.463 -2.169 -0.709
H 1.402 -0.678 -0.952
H 1.300 -0.199 2.632

Saddle point (Å), 45 kcal/mol above the start
O -1.760 2.695 0.093
C -0.980 1.797 0.203
O -0.459 1.067 -0.780
C -0.759 -0.784 -0.862
O -1.040 -0.607 -2.095
C 0.554 -1.323 -0.401
O 0.713 -1.151 0.996
C 0.980 0.111 1.507
Cl 2.336 0.915 0.665
S -0.420 1.250 1.809
H -1.559 -0.818 -0.113
H -0.984 0.599 -1.804
H 0.561 -2.401 -0.567
H 1.362 -0.865 -0.970
H 1.327 -0.069 2.521

Product (Å), +4 kcal/mol from the start
O -1.711 2.658 -0.161
C -0.790 1.901 -0.055
O 0.078 1.601 -1.026
C -1.081 -1.338 -0.564
O -1.595 -1.071 -1.622
C 0.421 -1.390 -0.385
O 0.799 -1.253 0.977
C 0.960 0.023 1.456
Cl 2.387 0.843 0.758
S -0.537 1.079 1.495
H -1.677 -1.604 0.324
H -0.219 2.087 -1.808
H 0.751 -2.386 -0.680
H 0.906 -0.654 -1.021
H 1.176 -0.084 2.515

Changing bonds at start, saddle and product (Å; atoms numbered as listed): O3–C4 1.44, 1.88, 3.19; O5–H12 0.96, 1.24, 3.45; O3–H12 2.37, 1.24, 0.97